Computed reactant, transition state and product (gas phase, no zero-point energy; from a machine-learned potential, ±2 kJ/mol)

O=C/C=C\Br.[Cl-] → O=C/C=C\Cl.[Br-] (substitution at carbon)

Reactant (Å):
C 0.5 0.4 0.5
C -0.2 -0.1 -0.5
C -0.7 -1.5 -0.5
O -1.3 -1.9 -1.4
Br 1.0 -0.5 2.1
H 0.8 1.5 0.5
H -0.4 0.5 -1.3
H -0.5 -2.1 0.4
Cl 1.1 3.6 0.0

Transition state (Å), 74 kJ/mol above it:
C 0.0 0.8 0.6
C -0.5 0.0 -0.4
C 0.1 -1.1 -0.9
O -0.4 -1.9 -1.8
Br 0.6 -0.2 2.4
H -0.6 1.6 1.0
H -1.5 0.4 -0.8
H 1.0 -1.4 -0.4
Cl 1.7 1.8 0.2

Product (Å), at -30 kJ/mol:
C 0.5 0.3 0.6
C -0.4 -0.3 -0.3
C -0.1 -0.2 -1.7
O -0.9 -0.8 -2.5
Br -0.5 0.0 3.9
H 0.3 0.3 1.7
H -1.2 -0.8 0.1
H 0.8 0.3 -2.1
Cl 1.9 1.1 0.2

Bond lengths, start to saddle to product (Å; atoms in order): C1-Br5 1.90, 2.04, 3.46; C1-Cl9 3.25, 1.95, 1.73


CO[C@@H]1CC[Si@H](N)CS1 → CO.N[SiH]1CC=CSC1 (loss of methanol)

Reactant (Å):
C -0.5 -0.0 2.5
O 0.2 0.3 1.3
C 1.0 -0.7 0.8
C 1.9 -0.1 -0.3
C 1.1 0.2 -1.7
Si -0.7 0.4 -1.5
N -1.2 1.8 -0.7
C -1.3 -1.2 -0.7
S 0.0 -2.1 0.2
H -1.0 0.8 2.8
H -1.2 -0.8 2.3
H 0.2 -0.4 3.3
H 1.7 -1.1 1.5
H 2.2 0.9 0.1
H 2.7 -0.7 -0.5
H 1.6 1.0 -2.2
H 1.2 -0.7 -2.3
H -1.3 0.5 -2.8
H -1.0 2.1 0.2
H -1.9 2.5 -1.1
H -2.1 -1.0 0.0
H -1.7 -1.9 -1.4

Transition state (Å), 269 kJ/mol above it:
C 0.3 1.3 2.9
O 0.5 0.6 1.7
C 0.9 -1.4 0.4
C 1.5 -0.4 -0.4
C 0.9 0.0 -1.8
Si -0.9 0.1 -1.7
N -1.3 1.3 -0.5
C -1.4 -1.6 -1.3
S -0.6 -2.2 0.2
H 0.3 2.3 2.7
H -0.6 0.9 3.3
H 1.2 1.1 3.6
H 1.4 -1.7 1.2
H 1.3 0.5 0.4
H 2.6 -0.5 -0.4
H 1.3 1.0 -2.1
H 1.2 -0.7 -2.6
H -1.6 0.5 -2.9
H -0.8 1.2 0.4
H -2.3 1.6 -0.4
H -2.5 -1.7 -1.0
H -1.2 -2.3 -2.1

Product (Å), at +37 kJ/mol:
C 0.8 1.7 2.2
O -0.2 0.7 2.3
C 1.0 -1.7 0.3
C 1.5 -0.7 -0.4
C 0.8 0.2 -1.5
Si -1.0 0.0 -1.5
N -1.8 1.0 -0.3
C -1.3 -1.8 -1.3
S -0.6 -2.4 0.3
H 1.1 1.9 1.1
H 0.4 2.6 2.6
H 1.7 1.5 2.7
H 1.6 -2.2 1.0
H 0.2 -0.1 1.9
H 2.6 -0.4 -0.2
H 1.1 1.2 -1.3
H 1.2 -0.1 -2.4
H -1.6 0.4 -2.8
H -1.5 1.0 0.6
H -2.7 1.3 -0.4
H -2.4 -2.0 -1.2
H -0.9 -2.4 -2.1

Bond lengths, start to saddle to product (Å; atoms in order): O2-C3 1.41, 2.35, 3.33; C4-H14 1.09, 1.20, 2.71; O2-H14 2.42, 1.48, 0.96